Calculated reactions and barriers (electronic energies, gas phase; reactants and products apart; closed-shell steps only)

CC(=[CH2:1])[C:2]1(C)CC[SiH2:3][CH2:4]1>>CC([CH3:1])=[C:2](C)CC[SiH:3]=[CH2:4]
broken C2–C4, Si3–H5; formed C1–H5
activation energy 312 ± 3 kJ/mol   reaction energy +141 ± 3 kJ/mol

C=C(C)[C:1]1([CH3:2])CC[SiH2][CH2:3]1>>C=C(C)[C:1](CC[SiH2][CH3:3])=[CH2:2]
broken C1–C3, C2–H4; formed C3–H4
activation energy 314 ± 9 kJ/mol   reaction energy +44 ± 3 kJ/mol

CC1([C:2](C)=[CH2:1])C[SiH2]C[CH2:3]1>>C[C@]12C[SiH2]C[C@H:3]1[C:2]2(C)[CH3:1]
broken C3–H4; formed C1–H4, C2–C3
activation energy 331 ± 9 kJ/mol   reaction energy +22 ± 3 kJ/mol

C=C(C1(C)CC[SiH2:2]C1)[CH3:1]>>C=C1[C@]2(C)CC[Si@@H:2](C2)[CH2:1]1.[H:3][H:4]
broken C1–H3, Si2–H4; formed C1–Si2, H3–H4
activation energy 334 ± 3 kJ/mol   reaction energy +75 ± 3 kJ/mol

CC1([C:2](C)=[CH2:1])C[SiH2][CH2:3]C1>>C[C@]12C[SiH2][C@H:3](C1)[C:2]2(C)[CH3:1]
broken C3–H4; formed C1–H4, C2–C3
activation energy 403 ± 3 kJ/mol   reaction energy +34 ± 3 kJ/mol

C1=[CH:3]C[CH:4]=C1.CS(=O)(=O)CN=[N+:1]=[N-:2]>>CS(=O)(=O)C/N=[N+:1]1/[N-:2][C@@H:3]2C=C[C@H:4]1C2
formed N1–C4, N2–C3
activation energy 137 ± 4 kJ/mol   reaction energy +51 ± 4 kJ/mol

C[C@]1(N=O)O[C@@:2]1(C#[C:1]C)[N:3]=[NH:4]>>CC1(N=O)O[C:2]1=C=[CH:1]C.[N:3]#[N:4]
broken C2–N3, N4–H5; formed C1–H5
activation energy 63 ± 3 kJ/mol   reaction energy -188 ± 3 kJ/mol

CC#C[C@@:1]1(N=N)O[C@:2]1(C)[N:3]=O>>CC#C[C:1]1(N=N)O[C:2](C)=[N+:3]1[O-]
broken C1–C2; formed C1–N3
activation energy 109 ± 3 kJ/mol   reaction energy -17 ± 3 kJ/mol

C[C:1]#C[C@@:2]1(N=N)O[C@@:3]1(N=O)[CH3:4]>>C[CH:1]=C=[C:2](N=N)O[C:3](N=O)=[CH2:4]
broken C2–C3, C4–H5; formed C1–H5
activation energy 200 ± 3 kJ/mol   reaction energy +2 ± 3 kJ/mol

C[C@@]1(N=O)[C@:2](C#C[CH3:1])(N=N)[O:3]1>>CC(N=O)([C:2](=C=C=[CH2:1])N=N)[OH:3]
broken C1–H4, C2–O3; formed O3–H4
activation energy 264 ± 3 kJ/mol   reaction energy -32 ± 3 kJ/mol

CC(=O)[NH:4][CH2:1][N:2]=[N+]=[N-:3]>>CC(=O)[N:4]=[CH2:1].[N+](=[N-:2])=[NH:3]
broken C1–N2, N4–H5; formed N3–H5
activation energy 161 ± 2 kJ/mol   reaction energy +112 ± 2 kJ/mol

CC(=O)[NH:3]C[N:1]=[N+:2]=[N-]>>CC(=O)[NH+:3]1C[N-:1]1.N#[N:2]
broken N1–N2; formed N1–N3
activation energy 176 ± 9 kJ/mol   reaction energy +115 ± 2 kJ/mol

CC(=O)N[CH2:1]N=[N+]=[N-:2]>>CC(=O)N/[CH:1]=N/N=[NH:2]
broken C1–H3; formed N2–H3
activation energy 213 ± 2 kJ/mol   reaction energy +12 ± 2 kJ/mol

CCN[CH:1]=[O:2].FC1O[CH:4]=C1[OH:3]>>CCN[C@@H:1]([OH:2])[C@H:4]1O[C@H](F)C1=[O:3]
broken O3–H5; formed C1–C4, O2–H5
activation energy 73 ± 3 kJ/mol   reaction energy -85 ± 3 kJ/mol

CC[NH:1][CH:2]=O.FC1OC=C1[OH:3]>>CC[NH2:1].O=[CH:2][O:3]C1=COC1F
broken N1–C2, O3–H4; formed N1–H4, C2–O3
activation energy 127 ± 3 kJ/mol   reaction energy +29 ± 3 kJ/mol

CC[NH:1]C=O.O[C:2]1=[CH:3]OC1F>>CC[N:1](C=O)[C@:2]1(O)[C@@H](F)O[CH2:3]1
broken N1–H4; formed N1–C2, H4–C3
activation energy 260 ± 3 kJ/mol   reaction energy -148 ± 3 kJ/mol

FCC[SH:1].F[B:2](F)[F:3]>>FCC[S:1][B:2](F)F.[FH:3]
broken S1–H4, B2–F3; formed S1–B2, H4–F3
activation energy 134 ± 2 kJ/mol   reaction energy +76 ± 2 kJ/mol

F[B:4](F)[F:5].S[CH2:1][CH2:2][F:3]>>F[B:4](F)[F:3].S[CH:1]=[CH2:2].[FH:5]
broken C1–H6, C2–F3, B4–F5; formed F3–B4, H6–F5
activation energy 149 ± 2 kJ/mol   reaction energy +52 ± 2 kJ/mol

F[B:2](F)[F:3].F[CH2:1]CS>>F[CH:1](CS)[B:2](F)F.[FH:3]
broken C1–H4, B2–F3; formed C1–B2, H4–F3
activation energy 290 ± 2 kJ/mol   reaction energy +154 ± 2 kJ/mol

F[B:4](F)[F:5].F[CH2:3][CH2:1][SH:2]>>F[B:4](F)[SH:2].F[CH:3]([CH3:1])[F:5]
broken C1–S2, C3–H6, B4–F5; formed C1–H6, S2–B4, C3–F5
activation energy 304 ± 3 kJ/mol   reaction energy +106 ± 2 kJ/mol

CC[OH:3].F[C:1](F)(CS)[F:2]>>CC[O:3][C:1](F)(F)CS.[FH:2]
broken C1–F2, O3–H4; formed C1–O3, F2–H4
activation energy 304 ± 3 kJ/mol   reaction energy -24 ± 3 kJ/mol

C[CH2:2][OH:3].FC(F)(F)[CH2:1]S>>C[CH2:2][CH:1](S)C(F)(F)F.[OH2:3]
broken C1–H4, C2–O3; formed C1–C2, H4–O3
activation energy 372 ± 3 kJ/mol   reaction energy -54 ± 3 kJ/mol

C1=[CH:2]C[CH:3]=C1.FC(F)(F)OC[SH:1]>>FC(F)(F)OC[S:1][CH:2]1C=C[CH2:3]C1
broken S1–H4; formed S1–C2, H4–C3
activation energy 115 ± 4 kJ/mol   reaction energy -83 ± 4 kJ/mol